Loss of hydrogen chloride, calculated (electronic energies, gas phase; closed-shell steps only; from a machine-learned potential)

barrier in eV
C=N/C(O)=C(\C)CCl | C=NC(=O)C(=C)C.Cl | 0.87 ± 0.02
O[C@H](CF)[SiH2][C@@H](O)Cl | Cl.O=C[SiH2]C(O)CF | 1.47 ± 0.02
OC1(Cl)CC=NC1 | Cl.O=C1CC=NC1 | 1.54 ± 0.02
COC(Cl)C=C=O | COC=C=C=O.Cl | 1.56 ± 0.02
CC(C)(C)C(C)(F)Cl | C=C(F)C(C)(C)C.Cl | 2.17 ± 0.02
C/C(=C\C(C)(Cl)C#N)N=O | C=C(/C=C(\C)C#N)N=O.Cl | 2.18 ± 0.09
C=C(CC)C(Cl)CC | C=C(/C=C/C)CC.Cl | 2.23 ± 0.02
ClC[C@@]1(Cl)CC[C@@H]2C[C@@]21Br | Cl.Cl/C=C1\CC[C@@H]2C[C@]12Br | 2.25 ± 0.03
CCSCCCCl | C=CCSCC.Cl | 2.65 ± 0.02
CCC(C)(CCCl)NS | C=CC(C)(CC)NS.Cl | 2.71 ± 0.03
COCC(C)/C(Cl)=C/O | COCC(C)=C=CO.Cl | 2.78 ± 0.03
ClC1=CCNNC1 | C1#CCNNC1.Cl | 3.93 ± 0.02